Lowest calculated barriers found (electronic energies, gas phase; relative to the pair in contact; products in contact; machine-learned potential, ±1.2 kcal/mol)

From C=[N+]([O-])[O-].CC(Br)c1ccc(C(F)(F)F)cc1
* C=[N+]([O-])OC(C)c1ccc(C(F)(F)F)cc1.[Br-], barrier 14 kcal/mol; ΔE = -12 kcal/mol  (substitution at carbon)
* CC(C[N+](=O)[O-])c1ccc(C(F)(F)F)cc1.[Br-], barrier 16 kcal/mol; ΔE = -42 kcal/mol  (substitution at carbon)
* C[C-](Br)c1ccc(C(F)(F)F)cc1.C[N+](=O)[O-], barrier 29 kcal/mol; ΔE = 13 kcal/mol  (hydrogen transfer between molecules)
* CC=C1C=CC(C[N+](=O)[O-])(C(F)(F)F)C=C1.[Br-], barrier 30 kcal/mol; ΔE = -6 kcal/mol
* CC(Br)c1[c-]cc(C(F)(F)F)cc1.C[N+](=O)[O-], barrier 31 kcal/mol; ΔE = 30 kcal/mol  (hydrogen transfer between molecules)